Loss of hydrogen, calculated (gas phase, no zero-point energy; products apart; closed-shell steps only; from a machine-learned potential)

barrier, reaction energy in kJ/mol
- ClCS[SiH2]Cl → Cl[C@@H]1S[Si@@H]1Cl.[H][H]: 316 ± 1, 139 ± 1
- COCBN=C=O → O=C=NB1COC1.[H][H]: 236 ± 2, 144 ± 2
- CCC(CS)SC(C)C → CCC(C=S)SC(C)C.[H][H]: 353 ± 3, 134 ± 3
- CC(C)/C([SiH3])=C/N → CC1(C)[SiH2]/C1=C\N.[H][H]: 409 ± 2, 210 ± 2
- CC1CN=NCO1 → CC1C=NN=CO1.[H][H]: 244 ± 2, 90 ± 2
- C=C1CC(O)=C([SiH3])N1C → C=C1CC([O-])=C([SiH3])[N+]1=C.[H][H]: 463 ± 3, 148 ± 3
- CC1=C(N)COC1 → CC1=COCC1=N.[H][H]: 378 ± 2, 97 ± 2
- CCC(C)(S)CN(C)C → CC[C@@]1(C)S[C@H]1N(C)C.[H][H]: 270 ± 3, 116 ± 3
- C/N=C(\F)CN → C=N/C(F)=C\N.[H][H]: 361 ± 2, 160 ± 2
- CC(C)CC1=C(O)C1 → CC(C)CC1=CC1=O.[H][H]: 308 ± 1, 61 ± 1
- CP/C(C)=C(/C)CN → CP/C(C)=C(/C)C=N.[H][H]: 453 ± 2, 110 ± 2
- C/C=C(/O)CF → C=C/C(O)=C/F.[H][H]: 289 ± 2, 138 ± 2